[R]C=CO with nitric acid ([3+2] cycloaddition): calculated barriers against R (gas phase, no zero-point energy; relative to separate molecules; lowest routes found; ±0.8 kcal/mol)

R = methoxycarbonyl: COC(=O)/C=C/O.O=[N+]([O-])O → COC(=O)[C@@H]1ON(O)O[C@H]1O

barrier, reaction energy (kcal/mol)
- 2-thienyl  29  -11
- H  30  -13
- phenyl  30  -13
- tert-butyl  31  -17
- methoxycarbonyl  33  -6